Isomers, calculated energies in kcal/mol (gas phase, no zero-point energy; best shapes found; ±0.6 kcal/mol)

isomer,energy
CC1[SiH2]OCOC1=O,0.0
CC1=C(O)OCO[SiH2]1,13.4
CC(=C=O)[SiH2]OCO,17.8
CO/[SiH]=C(/C)C(=O)O,23.0
CO/C(O)=C(/C)[SiH]=O,33.2
CC1=C([O-])OC[OH+][SiH2]1,58.0

---

isomer,energy
C=C/C(C)=C(/F)C(C)=C=O,0.0
COC1=C=C(F)C(C)=CC1,30.2
C=C/C(C)=C(/F)C#COC,40.5